Cycloaddition, calculated (gas phase, electronic energies; relative to separate molecules; machine-learned potential)

barrier in kcal/mol
- C#[N+][O-].OCOc1ccccc1 → OCOC1=C[C@@H]2C=NO[C@@H]2C=C1: 22.8 ± 0.8
- C=[N+](C)[O-].OCc1ccc(F)cc1 → CN1C[C@@]2(F)C=CC(CO)=C[C@H]2O1: 28.2 ± 0.9
- C=[O+][O-].OCOc1ccccc1 → OCO[C@@]12C=CC=C[C@@H]1OOC2: 8.5 ± 0.5
- O=[O+][O-].OCc1ccc(C(F)(F)F)cc1 → OC[C@@]12C=CC(C(F)(F)F)=C[C@@H]1OOO2: 13.4 ± 1.1
- C=[N+](C)[O-].OCOc1ccccc1 → CN1C[C@@]2(OCO)C=CC=C[C@H]2O1: 33.7 ± 0.9
- O=[O+][O-].OCc1ccccc1 → OC[C@@]12C=CC=C[C@@H]1OOO2: 9.6 ± 0.5
- N#Cc1ccc(CO)cc1.O=[O+][O-] → N#CC1=CC=C(CO)[C@@H]2OOO[C@H]12: 14.6 ± 0.9
- O=[O+][O-].OCc1ccccc1 → OCC1=C[C@@H]2OOO[C@@H]2C=C1: 12.3 ± 0.5
- C=[O+][O-].OCc1ccc(C(F)(F)F)cc1 → OCC1=CC=C(C(F)(F)F)[C@@H]2COO[C@H]12: 4.8 ± 1.1
- C=[O+][O-].OCc1ccc(C(F)(F)F)cc1 → OC[C@@]12C=CC(C(F)(F)F)=C[C@@H]1COO2: 6.3 ± 1.1
- C=[O+][O-].OCOc1ccccc1 → OCOC1=C[C@@H]2OOC[C@@H]2C=C1: 6.4 ± 0.5
- C=[O+][O-].OCc1ccc(Cl)cc1 → OC[C@@]12C=CC(Cl)=C[C@@H]1COO2: 3.0 ± 0.9